Calculated reaction path (electronic energies, gas phase; machine-learned potential, ±1 kJ/mol)

C/[O+]=C(/O)CO → C[OH+]C(=O)CO ([1,3] hydrogen shift)

Reactant (Å):
C -0.06 -1.14 0.25
C 0.69 0.15 0.11
O 1.93 0.14 0.40
O 0.18 1.25 -0.27
C -1.25 1.35 -0.60
O 0.68 -2.12 0.89
H -0.41 -1.41 -0.75
H -0.95 -0.93 0.85
H 2.35 1.02 0.29
H -1.48 0.62 -1.37
H -1.82 1.19 0.30
H -1.36 2.36 -0.97
H 1.17 -2.65 0.25

Transition state (Å), 203 kJ/mol above it:
C -0.08 -1.36 0.31
C 0.75 -0.14 0.07
O 1.92 0.09 0.29
O 0.30 1.00 -0.56
C -1.06 1.59 -0.62
O 0.53 -2.21 1.21
H -0.31 -1.79 -0.67
H -1.03 -1.03 0.74
H 1.47 1.25 -0.28
H -1.44 1.41 -1.61
H -1.65 1.13 0.16
H -0.91 2.65 -0.43
H 1.17 -2.77 0.77

Product (Å), at 86 kJ/mol:
C -0.04 -1.36 0.08
C 0.99 -0.27 0.27
O 2.04 -0.13 0.70
O 0.39 1.11 -0.45
C -1.00 1.59 -0.37
O 0.35 -2.50 0.75
H -0.18 -1.47 -1.00
H -0.98 -1.00 0.51
H 1.03 1.81 -0.23
H -1.60 0.87 -0.92
H -1.30 1.66 0.67
H -1.02 2.55 -0.86
H 0.96 -3.02 0.23

Changing bonds at start, saddle and product (Å; atoms numbered as listed): O3-H9 0.97, 1.37, 2.38; O4-H9 2.25, 1.22, 0.97